Computed reactions, easiest found (gas phase, electronic energies; products apart; ±0.5 kcal/mol)

Reactions of C=C=NC(=O)C=C

| product | barrier (kcal/mol) | reaction energy (kcal/mol) |
|---|---|---|
| N#CCCC=C=O | 31.5 | -19.9 |
| C#C/N=C(\O)C=C | 36.5 | +10.7 |
| C=C=C=O.CC#N | 54.4 | +18.3 |